Loss of hydrogen sulfide: 5 computed examples (gas phase, no zero-point energy; products apart; closed-shell steps only)

(barrier, reaction energy; kcal/mol)
C=NN(/C=C/C)C(N)(F)S → C=NN(/C=C/C)C(=N)F.S: 36.3 ± 0.7, 9.8 ± 0.7
CSC(NO)NCS → C=NC(NO)SC.S: 44.5 ± 0.6, 19.9 ± 0.6
C=C[C@@](O)(F)[C@@](S)(Br)[C@@H](C)S → C=C[C@](S)(Br)[C@](O)(F)C=C.S: 71.7 ± 0.8, 18.4 ± 0.8
C=N[C@@](C)(CN)[C@@H](O)CS → C=NC(C)(CN)C(=C)O.S: 76.2 ± 0.7, 19.4 ± 0.7
CCC(C)(CS)CS → C[C@@H]1C[C@]1(C)CS.S: 92.9 ± 2.1, 26.1 ± 0.6